Lowest calculated barriers found (electronic energies, gas phase; reactants and products apart; closed-shell steps only)

C=C1OC2([SiH2]S2)S1

| product | barrier (kJ/mol) | reaction energy (kJ/mol) |
|---|---|---|
| C=C1OC(=S)[SiH2]S1 | 114 ± 2 | -125 ± 2 |
| C=C=O.S=C1[SiH2]S1 | 131 ± 2 | 13 ± 2 |

---

FCCC#CS.NCC(O)(F)F

| product | barrier (kJ/mol) | reaction energy (kJ/mol) |
|---|---|---|
| F.FCCC=C=S.NCC(=O)F | 123 ± 4 | -24 ± 4 |
| NCC(F)(F)O/C(S)=C/CCF | 205 ± 4 | -96 ± 4 |

---

C=C[C@@]1(C)[C@H](C)[C@@H]1Cl

| product | barrier (kJ/mol) | reaction energy (kJ/mol) |
|---|---|---|
| C=CC(Cl)/C(C)=C\C | 215 ± 9 | -31 ± 2 |

---

C=C1[C]N=CC1.NN=C=C(N)O

| product | barrier (kJ/mol) | reaction energy (kJ/mol) |
|---|---|---|
| NN=C=C(O)NCC1=CN=CC1 | 42 ± 9 | -346 ± 9 |

---

CC(N)C#CO.C[C@@H]1P[C@H]1O

| product | barrier (kJ/mol) | reaction energy (kJ/mol) |
|---|---|---|
| C[C@@H]1P[C@H]1O/C(=C/O)[C@@H](C)N | 190 ± 3 | -151 ± 3 |

---

O=C=C=C(P)C1CNC1=S

| product | barrier (kJ/mol) | reaction energy (kJ/mol) |
|---|---|---|
| O=C=C/C(P)=C\CN=C=S | 172 ± 3 | -89 ± 3 |
| O=C=C=C(P)C1CN=C1S | 212 ± 3 | 63 ± 3 |
| O=C=C=C(P)[C@@]12CN[C@@H]1S2 | 262 ± 3 | 86 ± 3 |
| O=C=C=C(P)C1=C([S-])[NH2+]C1 | 316 ± 3 | 74 ± 3 |

---

O=C(Cl)C#CC(O)Cl

| product | barrier (kJ/mol) | reaction energy (kJ/mol) |
|---|---|---|
| O=C=C=C(Cl)C(O)Cl | 166 ± 2 | -3 ± 2 |
| Cl.O=CC#CC(=O)Cl | 176 ± 2 | 42 ± 2 |
| O=CC(Cl)=C=C(O)Cl | 191 ± 3 | 24 ± 2 |
| O=C(Cl)C(Cl)=C=CO | 203 ± 2 | -10 ± 2 |
| Cl.O=C=C=C=C(O)Cl | 232 ± 2 | 135 ± 2 |
| OC(Cl)=C=C=C(O)Cl | 291 ± 2 | 94 ± 2 |
| C#CC(=O)Cl.O=CCl | 320 ± 2 | 37 ± 2 |

---

C#CSCCO.CCNP

| product | barrier (kJ/mol) | reaction energy (kJ/mol) |
|---|---|---|
| C=C(PNCC)SCCO | 122 ± 3 | -181 ± 3 |

---

C=C(C)CBN(C)C

| product | barrier (kJ/mol) | reaction energy (kJ/mol) |
|---|---|---|
| C=[N+](C)[BH-]1CC1(C)C | 241 ± 2 | 145 ± 2 |
| CC1CB(N(C)C)C1 | 269 ± 3 | -7 ± 2 |
| C#CC.CBN(C)C | 473 ± 2 | 144 ± 2 |
| C.C#CCBN(C)C | 491 ± 2 | 138 ± 2 |

---

CNN(CCl)C(Cl)=C=NOC

| product | barrier (kJ/mol) | reaction energy (kJ/mol) |
|---|---|---|
| C=O.CNN(CCl)C(Cl)C#N | 66 ± 3 | -191 ± 3 |
| C=N.CO/N=C\C(Cl)=N/CCl | 159 ± 3 | -91 ± 3 |
| C=N.CO/N=C\C(Cl)=N\CCl | 166 ± 3 | -95 ± 3 |
| C/N=N/CCl.CONC#CCl | 213 ± 3 | 148 ± 3 |
| C/N=N\CCl.CONC#CCl | 256 ± 3 | 190 ± 3 |

---

C=C1CC1(O)Br.CCC1=C(CCl)OO1

| product | barrier (kJ/mol) | reaction energy (kJ/mol) |
|---|---|---|
| C=C1C[C@@]1(Br)O[C@@]1(CC)OO[C@@H]1CCl | 160 ± 4 | -100 ± 4 |

---

C/N=C(/N)C1CCO1

| product | barrier (kJ/mol) | reaction energy (kJ/mol) |
|---|---|---|
| CNC(=N)C1CCO1 | 192 ± 2 | -13 ± 2 |
| C=C/C(N)=N\C.C=O | 275 ± 9 | 47 ± 2 |
| C=N/C(N)=C/CCO | 298 ± 2 | -20 ± 2 |